Computed reactions, easiest found (gas phase, electronic energies; reactants and products apart; closed-shell steps only; machine-learned potential)

COC(O)C#CN

| product | barrier (kJ/mol) | reaction energy (kJ/mol) | kind |
|---|---|---|---|
| CO.NC#CC=O | 189 ± 2 | 40 ± 2 | loss of methanol |
| C=O.NC=C=CO | 200 ± 2 | 44 ± 2 | loss of formaldehyde |
| CO.N=C=C=CO | 235 ± 2 | 63 ± 2 | loss of methanol |
| COC=C=C(N)O | 236 ± 2 | -32 ± 2 | [1,3] shift of a group |
| COC=C=C=N.O | 240 ± 2 | 39 ± 2 | loss of water |
| C#CN.COC=O | 257 ± 2 | -5 ± 2 |  |

COC(C)OC(C)=N

| product | barrier (kJ/mol) | reaction energy (kJ/mol) | kind |
|---|---|---|---|
| C=COC.CC(N)=O | 183 ± 2 | 35 ± 2 |  |
| C=COC.CC(=N)O | 227 ± 2 | 79 ± 2 |  |
| CC#N.COC(C)O | 283 ± 2 | 35 ± 2 |  |
| C=COC(C)=N.CO | 305 ± 2 | 105 ± 2 | loss of methanol |
| C[C@H]1OC[C@](C)(N)O1 | 334 ± 2 | -30 ± 2 |  |
| CC(C)=N.COC=O | 403 ± 2 | 17 ± 2 |  |

CCO/C(F)=C(/O)OC

| product | barrier (kJ/mol) | reaction energy (kJ/mol) | kind |
|---|---|---|---|
| C=C.COC(O)C(=O)F | 159 ± 3 | -36 ± 3 | loss of ethylene |
| CCOC(C)(F)C(=O)O | 195 ± 9 | -196 ± 3 | [1,3] shift of a group |
| CCOC(F)=C=O.CO | 198 ± 3 | 121 ± 3 | loss of methanol |

CC(C)(F)ON1CC1P

| product | barrier (kJ/mol) | reaction energy (kJ/mol) | kind |
|---|---|---|---|
| CC(C)(F)ONCC=P | 200 ± 3 | -38 ± 3 |  |
| C=C(C)ON1CC1P.F | 206 ± 3 | 93 ± 3 | loss of hydrogen fluoride |
| C1=NC1.CC(C)(F)OP | 252 ± 3 | -35 ± 3 |  |
| C1C2PN12.CC(C)(O)F | 268 ± 9 | -55 ± 3 |  |

C1=CC2=C(C2)O1.CN(S)C1CO1

| product | barrier (kJ/mol) | reaction energy (kJ/mol) | kind |
|---|---|---|---|
| CN(S[C@H]1CC2=C(C2)O1)[C@@H]1CO1 | 155 ± 4 | -63 ± 4 | addition |
| CN(S)[C@]1([C@@]23CC2=CCO3)CO1 | 236 ± 4 | -122 ± 4 | addition |
| CN(S)[C@H]1O[C@@H]1[C@@]12CC1=CCO2 | 241 ± 4 | -123 ± 4 | addition |

C=C/C(C)=C(C)\C=C\N

| product | barrier (kJ/mol) | reaction energy (kJ/mol) | kind |
|---|---|---|---|
| CC1=CCC(N)C=C1C | 119 ± 3 | -67 ± 3 | ring closure (ring of 6) |
| C/C=C(/C)C(C)=C=CN | 181 ± 3 | 69 ± 3 | [1,5] hydrogen shift |
| C/C(=C/CN)C1(C)C=C1 | 347 ± 9 | 180 ± 3 |  |

C[C@H]1C=C[C@@H]2[C@H]1C2(C)C

| product | barrier (kJ/mol) | reaction energy (kJ/mol) | kind |
|---|---|---|---|
| C=C(C)[C@@H]1C=CC[C@@H]1C | 197 ± 2 | -24 ± 2 |  |
| CC1=CC=CC(C)(C)C1 | 204 ± 2 | -69 ± 2 |  |
| CC1=CC(C)(C)C=CC1 | 211 ± 2 | -65 ± 2 |  |

C[C@H]1S[C@H]1O

| product | barrier (kJ/mol) | reaction energy (kJ/mol) | kind |
|---|---|---|---|
| CC(S)C=O | 137 ± 1 | -28 ± 1 |  |
| C/C(S)=C\O | 200 ± 2 | 2 ± 1 |  |
| CC(=S)CO | 206 ± 2 | -8 ± 1 |  |
| C/C=C(\O)S | 227 ± 8 | -2 ± 1 |  |
| C/C=[S+]/[CH-]O | 229 ± 8 | 176 ± 2 | ring opening |
| C=CC(O)S | 238 ± 2 | 19 ± 1 |  |
| CC(O)C=S | 268 ± 1 | 1 ± 1 |  |